Calculated reactions, lowest barriers found (electronic energies, gas phase; reactants and products apart; from a machine-learned potential, ±3 kJ/mol)

# CC[C@]12SCN1[C@H]2Cl

| product | barrier (kJ/mol) | reaction energy (kJ/mol) |
|---|---|---|
| CCC1(Cl)C=NCS1 | 49 | -158 |
| C=S.CCC1=NC1Cl | 209 | 97 |

---

# C[C@H]1[SiH2][C@H]1F.OC1(S)NO1

| product | barrier (kJ/mol) | reaction energy (kJ/mol) |
|---|---|---|
| C[C@H]1N[SiH2][C@H]1F.O=C(O)S | 16 | -412 |
| CC[C@H](F)[SiH2]O[C@]1(S)NO1 | 90 | -282 |